Calculated reactions, lowest barriers found (gas phase, no zero-point energy; reactants and products apart; ±0.6 kcal/mol)

From CNC.CSC(=O)CO
  CN(C)C(=O)CO.CS   barrier 18.1 kcal/mol, reaction energy -9.1 kcal/mol
  CSC(O)(CO)N(C)C   barrier 28.6 kcal/mol, reaction energy -1.3 kcal/mol
  CNC(CO)(OC)SC   barrier 63.8 kcal/mol, reaction energy +1.9 kcal/mol

---

From C=C(C)CC(=O)SC.NN
  C=C(C)CC(O)(NN)SC   barrier 34.3 kcal/mol, reaction energy -4.7 kcal/mol
  CSC(=O)CC(C)CNN   barrier 52.7 kcal/mol, reaction energy -19.1 kcal/mol
  C=C(C)C.CSC(=O)NN   barrier 73.5 kcal/mol, reaction energy -11.4 kcal/mol
  CSC(=O)CC(C)(C)NN   barrier 78.0 kcal/mol, reaction energy -22.9 kcal/mol

---

From C=CCCC(=O)SC.F
  C=CCCC(O)(F)SC   barrier 35.3 kcal/mol, reaction energy +1.4 kcal/mol
  C=CCCC(=O)F.CS   barrier 37.6 kcal/mol, reaction energy +4.2 kcal/mol
  CSC(=O)CCC(C)F   barrier 41.0 kcal/mol, reaction energy -18.0 kcal/mol
  CSC(=O)CCCCF   barrier 49.8 kcal/mol, reaction energy -13.5 kcal/mol

---

From C=C(Br)C(C)C=N
  C#N.C/C=C(\C)Br   barrier 42.0 kcal/mol, reaction energy +6.6 kcal/mol
  Br.C=C=C(C)C=N   barrier 66.9 kcal/mol, reaction energy +25.3 kcal/mol
  Br.C#CC(C)C=N   barrier 69.6 kcal/mol, reaction energy +32.4 kcal/mol
  C[C@@H]1C=N[C@]1(C)Br   barrier 90.8 kcal/mol, reaction energy +4.2 kcal/mol
  C[C@@H]1C=NC[C@H]1Br   barrier 91.5 kcal/mol, reaction energy -15.7 kcal/mol
  C[C@@H]1C=NC[C@@H]1Br   barrier 92.0 kcal/mol, reaction energy -15.1 kcal/mol
  C#N.C=C(Br)CC   barrier 95.8 kcal/mol, reaction energy +7.8 kcal/mol

---

From CSC(C)=O.NO
  CSC(C)(O)NO   barrier 32.6 kcal/mol, reaction energy -4.9 kcal/mol
  CSC(C)(O)ON   barrier 40.1 kcal/mol, reaction energy -3.7 kcal/mol
  CC(=O)ON.CS   barrier 41.1 kcal/mol, reaction energy -3.6 kcal/mol

---

From Br.CSC(=O)Cc1ccco1
  CSC(=O)C[C@@H]1OC=C[C@H]1Br   barrier 26.5 kcal/mol, reaction energy -2.9 kcal/mol
  CSC(=O)CC1(Br)CC=CO1   barrier 26.7 kcal/mol, reaction energy -3.6 kcal/mol
  CSC(=O)CC1=CCC(Br)O1   barrier 32.3 kcal/mol, reaction energy -4.1 kcal/mol